Isomers, calculated energies in kcal/mol (gas phase, no zero-point energy; best shapes found; machine-learned potential)

N=[NH+]/C([O-])=C(/F)C=C=S < N=NC(=O)C1(F)CC1=S < NN1SC2=CC2(F)C1=O
0.0, 3.1 ± 2.1, 14.0 ± 2.1

CC1=C(Cl)C(C)CC1 < C=C(CC)/C(Cl)=C/C < C=CC(C)/C(Cl)=C/C < C/C=C(\Cl)C1(C)CC1 < C/C=C1/CC1(C)CCl < CCC1(Cl)CC12CC2
0.0, 18.1 ± 0.6, 21.1 ± 0.6, 24.7 ± 0.6, 35.2 ± 0.6, 41.0 ± 0.6

CC1(F)ONC(=O)C1=C=CF < CC(F)(ON)C(=C=O)C#CF < NOC1(F)CC(F)=C=C1C=O
0.0, 37.6 ± 0.8, 51.2 ± 0.8

C=C1[C@H](C)[C@@H](N)CNP1C < C[C@@H]1[C@@H](N)CN2P(C)[C@@]12C < C/C=C(/C)P(C)NCC=N
0.0, 10.7 ± 0.7, 16.4 ± 0.7

C=C(C)C(=C)S < CC1CCC1=S < CC1(C=S)CC1 < CC1=C(S)CC1
0.0, 1.5 ± 0.4, 4.6 ± 0.4, 5.5 ± 0.4

CC(O)C(=N)C#N < C[C@H]1O[C@@]1(N)C#N < C=COC(N)=C=N < C[C]OC(N)C#N
0.0, 13.2 ± 0.5, 46.4 ± 0.5, 54.2 ± 0.5